Calculated relative energies of isomers, kcal/mol (gas phase, no zero-point energy; best shapes found; machine-learned potential, ±0.6 kcal/mol)

| isomer | energy |
|---|---|
| O=c1[nH]c(F)c(O)o1 | 0.0 |
| O=C=NC(F)=C(O)O | 5.4 |
| O=C(O)C1(F)NC1=O | 14.6 |
| O=C1O[C@]2(O)N[C@]12F | 39.7 |